Calculated reactions, lowest barriers found (electronic energies, gas phase; relative to separate molecules)

Reactant: N#CCc1ccccn1.O=[O+][O-]
Product: N#CCC1=N[C@@H]2OOO[C@@H]2C=C1
Barrier: 56 ± 4 kJ/mol
Reaction energy: -101 ± 4 kJ/mol

Reactant: N#CCc1ccccn1.O=[O+][O-]
Product: N#CCc1cccc(OOO)n1
Barrier: 125 ± 9 kJ/mol
Reaction energy: -216 ± 4 kJ/mol

Reactant: N#CCc1ccccn1.O=[O+][O-]
Product: N#CCc1ccc(OOO)cn1
Barrier: 150 ± 9 kJ/mol
Reaction energy: -181 ± 4 kJ/mol


Reactant: C=[N+]=[N-].COCc1ccccn1
Product: COC[C@@]12CN=N[C@@H]1C=CC=N2
Barrier: 96 ± 4 kJ/mol
Reaction energy: -25 ± 4 kJ/mol

Reactant: C=[N+]=[N-].COCc1ccccn1
Product: COCC1=C[C@@H]2N=NC[C@@H]2C=N1
Barrier: 109 ± 4 kJ/mol
Reaction energy: -20 ± 4 kJ/mol

Reactant: C=[N+]=[N-].COCc1ccccn1
Product: C=[N+]1[N-][C@@]2(COC)C=C[C@@H]1C=N2
Barrier: 185 ± 4 kJ/mol
Reaction energy: 127 ± 4 kJ/mol

Reactant: C=[N+]=[N-].COCc1ccccn1
Product: COC[C@@]12C=C[C@@H](C=N1)[N+](=[N-])C2
Barrier: 188 ± 4 kJ/mol
Reaction energy: 107 ± 4 kJ/mol

Reactant: C=[N+]=[N-].COCc1ccccn1
Product: C=NNc1cccnc1COC
Barrier: 261 ± 4 kJ/mol
Reaction energy: -86 ± 4 kJ/mol


Reactant: NC(=S)CCCl.OC(S)(Cl)C=S
Product: N/C(=C\CCl)SSCC(O)(S)Cl
Barrier: 118 ± 4 kJ/mol
Reaction energy: -62 ± 4 kJ/mol